Loss of hydrogen bromide, calculated (gas phase, no zero-point energy; closed-shell steps only; ±0.6 kcal/mol)

(barrier; kcal/mol)
BrC1C=C2CCN=C21 → Br.C1=CC2=NCC=C12: 53.8
O=C(CCO)OCBr → Br.COC(=O)CC=O: 68.9
CCC1(Br)C=C(F)CO1 → Br.C/C=C1/C=C(F)CO1: 25.2
CC(C)(O)C1(Br)CCC=C1F → Br.CC(C)(O)C1=C(F)C=CC1: 31.3
CC(Br)=C=C(S)CP → Br.CC#CC(=S)CP: 28.6
CP(Br)C(C)(C)NO → Br.C=PC(C)(C)NO: 62.3
CCCC(S)(Br)/C(O)=C\[SiH3] → Br.CCCC(=S)C(=O)C[SiH3]: 32.2
CCCC(S)(Br)/C(O)=C\[SiH3] → Br.CCCC(=S)/C(O)=C\[SiH3]: 34.5
CC(Br)C(O)O → Br.CCC(=O)O: 49.8
BrC1=C=CCSN1 → Br.C1=C=NSCC=1: 49.3
CC(Br)=C=C(S)CP → Br.CC#C/C(S)=C/P: 36.6
CCC1(Br)C=C(F)CO1 → Br.CCc1cc(F)co1: 22.1